Isomers, calculated energies in kJ/mol (gas phase, no zero-point energy; best shapes found; ±2 kJ/mol)

C[C@@H]1CC=N[C@@H]1F  0
C=C/N=C(\F)CC  41
C/C=C(F)/N=C/C  52
C=CN/C(F)=C/C  82
C=C[C-](F)/[NH+]=C\C  213

---

C[C@@H]1NS[C@@H](Cl)B1O  0
CC(N)B(O)C(=S)Cl  4
CCNSC(Cl)B=O  25
CC(B=O)NSCCl  30

---

C[C@@H]1CC(F)=N[C@@H](N)C1  0
CC(C)/C=C(F)\N=C\N  58
CC(CC=N)CC(=N)F  59
CC(C)C/C(F)=N\C=N  62
CC(/C=C/N)CC(=N)F  63

---

C=C(C#N)C/C=C/C  0
C=C=C1CCC(C)=N1  46
C=C=C=NC(C)C=C  194
C[C@@H]1[C@H]2CCC#CN12  323